Calculated reaction energies (gas phase, no zero-point energy; closed-shell steps only; ±0.7 kcal/mol)

product, reaction energy (kcal/mol)

Reactions of C=C(S)C(C)(C)CCN
CC(=S)C(C)(C)CCN	-4.7
C[C@@]1(CCN)C[C@@]1(C)S	6.4
C=C(S)CC(C)CCN	0.2

---

Reactions of C=C=C(C)C1=C(C)OC1=N
C=C=C(C)C(=C=N)C(C)=O	-9.6
C=C/C(C)=C1\C(=C)OC1=N	-16.9
C=C=C(C)/C=C(\C)OC#N	-0.6